Isomers, calculated energies in kcal/mol (electronic energies, gas phase; best shapes found)

CC(=O)NC(O)(C#N)CCN < C=C1NC(O)(CCN)C(=N)O1 < CC(=O)N1C(=N)C1(O)CCN < C/C([O-])=N/C(O)(C#N)CC[NH3+]
0.0, 18.2 ± 0.8, 35.9 ± 0.8, 41.1 ± 0.8

---

C=COc1cocn1 < C=C=COCN=C=O < C=C1OC2=NCOC12 < C[C@@]12O[C@@]13N=CO[C@H]23
0.0, 16.3 ± 0.6, 39.6 ± 0.6, 58.7 ± 0.6

---

CC(=O)/C=C\CC#N < C/C(O)=C/C=C\C#N < C/C(O)=C/C=C/C#N < CC(O)=C=CCC#N < CC(=O)/C=C\C1C=N1
0.0, 2.1 ± 0.6, 3.0 ± 0.6, 24.6 ± 0.6, 41.1 ± 0.6

---

C#CC(=O)NCNC < C=C=C(O)/N=C/NC < C#C/C(O)=N\CNC
0.0, 6.6 ± 0.6, 12.7 ± 0.6

---

CC(=C=CO)C#N < C#CC(C)(O)C#N < C=C1OC1(C)C#N
0.0, 7.1 ± 0.5, 7.7 ± 0.5

---

CCN(/C=N/[SiH2]N)CC=O < CCN(/C=N/N[SiH3])CC=O < CCN(/[C-]=N/[NH2+][SiH3])CC=O
0.0, 55.3 ± 0.7, 102.0 ± 0.7

---

CC(Cl)C(=O)S < CC(S)(Cl)C=O < C=C(Cl)C(O)S < C[C@@]1(Cl)O[C@@H]1S
0.0, 10.9 ± 0.4, 20.5 ± 0.4, 27.9 ± 0.4

---

C/C=C(/C)[SiH2]O < C=C(CC)[SiH2]O < CCC1(C)O[SiH2]1
0.0, 0.8 ± 0.4, 28.2 ± 0.4

---

O=C1CCOC1 < C/C=C(/O)C=O < C=CC(=O)CO < O=C1CCC1O < C=CC(O)C=O < CC1OCC1=O < C=C/C(O)=C\O < C=CC1(O)CO1 < C=C=C(O)CO < OCC1=CCO1
0.0, 1.8 ± 0.2, 5.6 ± 0.2, 9.8 ± 0.2, 11.5 ± 0.2, 15.8 ± 0.2, 17.8 ± 0.2, 27.1 ± 0.2, 33.2 ± 0.2, 35.7 ± 0.2

---

C=CC(=O)Cc1ccncc1 < C=C/C(O)=C\c1ccncc1 < C=C1C(=O)CC2=CCN=CC12 < C[C@@H]1C(=O)[C@@H]1c1ccncc1 < C=C[C@@H]1C=C2C=CN=C[C@@H]2O1 < O=C1CC2=C[C@@H]3N=C[C@H]2C[C@H]13 < C1=N[C@@H]2CC=C3CC(=C1)[C@H]2O3
0.0, 7.1 ± 0.8, 15.6 ± 0.8, 22.3 ± 0.8, 38.1 ± 0.8, 52.7 ± 0.8, 55.1 ± 0.8